Loss of hydrogen, calculated (gas phase, no zero-point energy; products apart, ions in contact; closed-shell steps only; from a machine-learned potential)

(reaction energy; kcal/mol)
CO[C@H](O[SiH3])[C@](C)(Cl)Br>>CO[C@@H]1O[SiH2]C[C@@]1(Cl)Br.[H][H]  11.9 ± 0.6
CC1(C)NCOC1N>>CC1(C)N=COC1N.[H][H]  18.4 ± 0.6
CC1=[O+]COC1>>Cc1coc[o+]1.[H][H]  19.2 ± 0.2
C=C(S)C(N)CCC>>C=C1SC1(N)CCC.[H][H]  34.5 ± 0.6
CC1=[O+]COC1>>C=C1COC=[O+]1.[H][H]  28.7 ± 0.2
CC(C)(C)/C=N/S>>CC(C)(C)C#[N+][S-].[H][H]  32.6 ± 0.5